Calculated relative energies of isomers, kcal/mol (gas phase, no zero-point energy; best shapes found; from a machine-learned potential)

isomer,energy
CCOC=C=C(F)N(C)C=S,0.0
CCOC#CC1(F)SCN1C,19.4 ± 0.8
CCOC#C/C(F)=[N+](\C)C[S-],39.3 ± 0.8

isomer,energy
N/N=C1/C=CC=N1,0.0
N=[NH+][c-]1cccn1,13.3 ± 2.1
N/N=C1\C=C=CN1,60.2 ± 2.1
NNC1=C=CC=N1,64.4 ± 2.1
NNC1=CC=C=N1,69.8 ± 2.1
NNC1=NC=C=C1,71.9 ± 2.1

isomer,energy
C=C(C)[C@@H](O)CC[C@H](F)Cl,0.0
C=C(C)[C@@H](O)C[C@@H](Cl)CF,2.4 ± 0.7
C[C@]1(O)C[C@@H]1C[C@@H](Cl)CF,9.6 ± 0.7
CC1(C)O[C@H]1C[C@@H](Cl)CF,9.9 ± 0.7

isomer,energy
C=N/C=C(/C)CN,0.0
C=N/C=C(\C)CN,0.0
CC1(CN)C=NC1,7.3 ± 0.5
C[C@]12CN[C@H]1NC2,17.2 ± 0.5

isomer,energy
C/N=C(F)/C=C(\C)O,0.0
CNC(F)=C=C(C)O,25.9 ± 0.6
CNC#CC(C)(O)F,28.2 ± 0.6
C[NH2+]C(F)=C=C(C)[O-],54.8 ± 0.6

isomer,energy
C/C=C(Cl)/C(F)=N\C#CC=O,0.0
CC1=C2OC2C=C(Cl)C(F)=N1,2.6 ± 0.8
CC1C=C([O-])C#[N+]C(F)=C1Cl,21.7 ± 0.8
Cc1coc#c[nH]c(F)c1Cl,38.5 ± 0.8
C[C@@H]1C(Cl)=C(F)N=C=C2O[C@@H]21,48.1 ± 0.8
C[C@H]1[C@H]2OC#CN=C(F)[C@]21Cl,53.6 ± 0.8